Calculated start, saddle point and product (gas phase, electronic energies; from a machine-learned potential, ±0.018 eV)

CCO[C@H]1O[C@@H]1C → CCOCC(C)=O

Reactant (Å):
C -2.46 0.36 0.52
C -1.65 -0.87 0.89
O -0.27 -0.58 1.09
C 0.40 -0.33 -0.08
O 0.43 1.02 -0.55
C 1.64 0.41 -0.04
C 2.74 0.21 -1.02
H -2.13 0.77 -0.43
H -2.34 1.13 1.28
H -3.51 0.10 0.45
H -1.75 -1.65 0.13
H -1.99 -1.28 1.84
H 0.21 -1.06 -0.87
H 1.92 0.80 0.94
H 3.21 1.17 -1.26
H 3.51 -0.45 -0.62
H 2.36 -0.22 -1.95

Transition state (Å), 2.48 eV above it:
C -2.34 -1.01 -0.33
C -1.28 -1.36 0.69
O 0.02 -0.76 0.44
C 0.12 0.42 -0.08
O 1.01 2.57 -0.11
C 1.31 1.33 0.14
C 2.63 0.76 -0.38
H -1.99 -1.20 -1.34
H -2.68 0.02 -0.25
H -3.20 -1.65 -0.14
H -1.07 -2.43 0.68
H -1.57 -1.06 1.69
H -0.78 0.92 -0.41
H 1.26 1.11 1.26
H 3.44 1.36 0.01
H 2.78 -0.28 -0.08
H 2.65 0.83 -1.47

Product (Å), at -0.78 eV:
C -2.18 -1.15 -0.41
C -0.95 -1.37 0.44
O 0.16 -0.59 0.04
C 0.01 0.78 0.33
O 1.33 2.73 0.25
C 1.31 1.52 0.10
C 2.52 0.73 -0.30
H -1.95 -1.32 -1.46
H -2.58 -0.14 -0.30
H -2.97 -1.84 -0.11
H -0.62 -2.40 0.36
H -1.17 -1.17 1.49
H -0.75 1.26 -0.28
H -0.27 0.93 1.38
H 3.36 1.40 -0.44
H 2.74 -0.01 0.47
H 2.31 0.18 -1.22

Changing bonds at start, saddle and product (Å; atoms numbered as listed): C4-O5 1.42, 2.32, 2.35; C6-H14 1.08, 1.15, 2.12; C4-H14 2.15, 1.89, 1.10


CC(=O)OOCOc1ccccc1 → CC(=O)O.O=COc1ccccc1 (loss of acetic acid)

Reactant (Å):
C 0.48 -2.11 3.92
C -0.26 -0.96 3.33
O -1.23 -0.41 3.77
O 0.35 -0.62 2.15
O -0.24 0.57 1.59
C -1.29 0.17 0.74
O -0.87 -0.51 -0.39
C -0.26 0.21 -1.39
C -0.07 -0.48 -2.58
C 0.52 0.16 -3.66
C 0.94 1.48 -3.55
C 0.76 2.16 -2.36
C 0.16 1.53 -1.26
H 0.61 -2.90 3.19
H 1.47 -1.78 4.24
H -0.07 -2.47 4.78
H -1.78 1.12 0.50
H -1.97 -0.50 1.27
H -0.41 -1.51 -2.65
H 0.66 -0.38 -4.59
H 1.40 1.98 -4.39
H 1.09 3.18 -2.26
H 0.07 2.06 -0.33

Transition state (Å), 1.54 eV above it:
C 0.38 -2.44 3.50
C -0.23 -1.13 3.13
O -1.47 -1.01 2.98
O 0.58 -0.15 2.95
O -0.05 1.05 1.63
C -1.06 0.55 0.98
O -0.79 -0.25 -0.13
C -0.23 0.36 -1.23
C -0.10 -0.45 -2.36
C 0.45 0.07 -3.52
C 0.88 1.39 -3.56
C 0.75 2.19 -2.43
C 0.21 1.68 -1.26
H 0.33 -3.11 2.64
H 1.42 -2.31 3.80
H -0.20 -2.88 4.31
H -1.85 1.29 0.83
H -1.56 -0.17 1.79
H -0.45 -1.47 -2.31
H 0.54 -0.56 -4.39
H 1.31 1.80 -4.47
H 1.09 3.22 -2.45
H 0.14 2.31 -0.38

Product (Å), at -2.92 eV:
C 0.40 -3.83 4.76
C 0.37 -2.38 5.15
O -0.76 -1.77 4.72
O 1.22 -1.80 5.77
O -0.09 1.04 0.22
C -1.20 0.82 -0.15
O -1.65 0.93 -1.42
C -0.72 1.34 -2.37
C -0.16 0.39 -3.21
C 0.73 0.80 -4.20
C 1.05 2.15 -4.33
C 0.48 3.09 -3.48
C -0.41 2.69 -2.49
H 0.13 -3.94 3.71
H 1.38 -4.23 4.95
H -0.34 -4.36 5.35
H -2.03 0.50 0.49
H -0.69 -0.85 5.02
H -0.43 -0.65 -3.08
H 1.17 0.07 -4.85
H 1.75 2.46 -5.09
H 0.73 4.13 -3.58
H -0.87 3.40 -1.82

Changing bonds at start, saddle and product (Å; atoms numbered as listed): O4-O5 1.44, 1.88, 6.37; C6-H18 1.09, 1.19, 5.45; O3-H18 2.61, 1.46, 0.97